Easiest reactions found, calculated (gas phase, no zero-point energy; relative to separate molecules; products apart, ions in contact; closed-shell steps only; from a machine-learned potential)

C1C2SP12
- C=CP=S: energy change -9.9 ± 0.3 kcal/mol; activation energy 30.8 ± 2.0 kcal/mol
- S=C1CP1: energy change 19.1 ± 0.3 kcal/mol; activation energy 51.3 ± 2.0 kcal/mol
- SC1C=P1: energy change 23.6 ± 0.3 kcal/mol; activation energy 67.7 ± 2.0 kcal/mol

* * *

C=C(N)N(C)C.CC1C(=S)N1C
- C[C@H]1[C@@H](SCC(=N)N(C)C)N1C: energy change -26.7 ± 0.8 kcal/mol; activation energy 25.4 ± 0.8 kcal/mol
- CC(N)=[N+](C)C.CC1=C([S-])N1C: energy change 14.8 ± 0.8 kcal/mol; activation energy 34.2 ± 1.0 kcal/mol

* * *

CC(=O)CCC(=N)[O-]
- CC1([O-])CCC(=O)N1: energy change 1.3 ± 0.6 kcal/mol; activation energy 6.4 ± 0.6 kcal/mol
- C=C([O-])CCC(N)=O: energy change -2.0 ± 0.6 kcal/mol; activation energy 14.5 ± 0.6 kcal/mol
- C=C([O-])CCC(=N)O: energy change 13.0 ± 0.6 kcal/mol; activation energy 16.2 ± 0.6 kcal/mol
- CC1(O)CC=C([NH-])O1: energy change 29.4 ± 0.6 kcal/mol; activation energy 40.1 ± 0.6 kcal/mol
- CC(=O)C/C=C(/N)[O-]: energy change 11.3 ± 0.6 kcal/mol; activation energy 54.6 ± 0.6 kcal/mol

* * *

C=C1SOC1C.CC(C)(O)CF
- C[C@H]1OS[C@]1(C)OC(C)(C)CF: energy change -15.5 ± 0.8 kcal/mol; activation energy 47.0 ± 0.8 kcal/mol
- C[C@H]1OS[C@H]1COC(C)(C)CF: energy change -11.5 ± 0.8 kcal/mol; activation energy 61.5 ± 0.8 kcal/mol

* * *

CCCNCCCS
- C=CCS.CCCN: energy change 17.5 ± 0.6 kcal/mol; activation energy 69.7 ± 0.6 kcal/mol
- C=CCNCCC.S: energy change 20.5 ± 0.6 kcal/mol; activation energy 73.3 ± 0.6 kcal/mol
- C=CC.NCCCS: energy change 17.4 ± 0.6 kcal/mol; activation energy 74.6 ± 0.6 kcal/mol
- C=S.CCCNCC: energy change 25.9 ± 0.6 kcal/mol; activation energy 83.7 ± 0.6 kcal/mol
- C=NCCC.CCS: energy change 17.3 ± 0.6 kcal/mol; activation energy 106.1 ± 0.6 kcal/mol

* * *

C=CC/C(O)=C(\C)SN
- C=CCC(=O)C(C)=S.N: energy change 1.8 ± 0.6 kcal/mol; activation energy 22.3 ± 0.6 kcal/mol